Easiest reactions found, calculated (electronic energies, gas phase; products apart; ±0.03 eV)

reactant: C=CCC(COC=N)C(=N)F
product: C=CCC(C#N)COC=N.F
barrier: 2.10 eV
reaction energy: +0.18 eV

reactant: C=CCC(COC=N)C(=N)F
product: C=CCN/C(F)=C/COC=N
barrier: 2.29 eV
reaction energy: +0.66 eV

reactant: C=CCC(COC=N)C(=N)F
product: C=CCC(=C=N)COC=N.F
barrier: 2.78 eV
reaction energy: +1.21 eV

reactant: C=CCC(COC=N)C(=N)F
product: C#N.C=CCC(CO)C(=N)F
barrier: 2.94 eV
reaction energy: +0.44 eV

reactant: C=CCC(COC=N)C(=N)F
product: CC1CC(COC=N)=C(F)N1
barrier: 3.11 eV
reaction energy: -0.20 eV

reactant: C=CCC(COC=N)C(=N)F
product: C=C=C.N=COC/C=C(/N)F
barrier: 3.23 eV
reaction energy: +1.88 eV

reactant: C=CCC(COC=N)C(=N)F
product: N=CO[C@H]1CCC[C@H]1C(=N)F
barrier: 4.36 eV
reaction energy: -0.82 eV